Calculated reaction path (gas phase, electronic energies; from a machine-learned potential, ±0.6 kcal/mol)

CSc1csc(O)n1 → CSc1csc(=O)[nH]1 ([1,3] hydrogen shift)

Start (Å)
C 1.34 1.91 0.47
S -0.30 1.62 1.16
C -0.60 0.01 0.54
C -1.15 -0.99 1.27
S -1.42 -2.37 0.28
C -0.74 -1.49 -1.04
O -0.65 -2.09 -2.23
N -0.36 -0.28 -0.79
H 1.62 2.92 0.75
H 2.06 1.21 0.88
H 1.31 1.82 -0.61
H -1.40 -0.99 2.32
H -0.28 -1.43 -2.84

Saddle point (Å), 43 kcal/mol above the start
C 1.20 1.92 0.07
S -0.20 1.55 1.15
C -0.57 -0.07 0.62
C -1.24 -1.00 1.35
S -1.51 -2.47 0.44
C -0.66 -1.77 -0.88
O -0.31 -2.11 -2.06
N -0.25 -0.53 -0.64
H 1.55 2.90 0.37
H 2.00 1.19 0.21
H 0.89 1.95 -0.97
H -1.60 -0.91 2.36
H 0.14 -0.83 -1.86

Product (Å), -8 kcal/mol from the start
C 1.46 1.66 0.55
S -0.33 1.63 0.77
C -0.67 -0.01 0.30
C -1.01 -1.03 1.12
S -1.31 -2.49 0.24
C -0.96 -1.69 -1.32
O -1.01 -2.21 -2.41
N -0.63 -0.39 -1.03
H 1.78 2.67 0.80
H 1.94 0.95 1.21
H 1.73 1.46 -0.48
H -1.09 -0.97 2.19
H -0.48 0.26 -1.79

Bond lengths, start to saddle to product (Å; atoms in order): O7–H13 0.96, 1.38, 2.60; N8–H13 2.34, 1.31, 1.01